Lowest calculated barriers found (gas phase, no zero-point energy; reactants and products apart; closed-shell steps only; from a machine-learned potential)

From C/C=C(/BC=O)NC
- C/[NH+]=C1\[BH-]=COC1C: barrier 23.6 ± 0.6 kcal/mol; ΔE = -9.3 ± 0.6 kcal/mol  (ring closure (ring of 5))
- C=CC(/[BH-]=C\O)=[NH+]/C: barrier 53.2 ± 0.6 kcal/mol; ΔE = 8.3 ± 0.6 kcal/mol  ([1,6] hydrogen shift)
- C=CC(/[BH-]=C/O)=[NH+]/C: barrier 61.5 ± 0.6 kcal/mol; ΔE = 3.6 ± 0.6 kcal/mol  ([1,6] hydrogen shift)

* * *

From CC1=CCC(O)C1=S
- C=C/C(C)=C(/[S-])C=[OH+]: barrier 36.1 ± 0.6 kcal/mol; ΔE = 31.9 ± 0.6 kcal/mol  (ring opening)
- C=C/C(C)=C1/SC1O: barrier 52.9 ± 0.6 kcal/mol; ΔE = 28.9 ± 0.6 kcal/mol  ([1,5] shift of a group)
- C/C([C]S)=C/CC=O: barrier 66.4 ± 0.6 kcal/mol; ΔE = 62.2 ± 0.6 kcal/mol
- CC1=C(S)C(O)C=C1: barrier 76.7 ± 0.6 kcal/mol; ΔE = 9.9 ± 0.6 kcal/mol  ([1,5] hydrogen shift)
- C[C@@]12CC[C@@H](O1)C2=S: barrier 78.2 ± 2.1 kcal/mol; ΔE = 28.2 ± 0.6 kcal/mol
- C/C=C(/C)C(=S)C=O: barrier 91.8 ± 0.6 kcal/mol; ΔE = 18.5 ± 0.6 kcal/mol

* * *

From C=N/[NH+]=[Si-]/N.C=NC/C=C/N
- C=NCCC(N)/[N+](N=C)=[Si-]\N: barrier 36.7 ± 0.8 kcal/mol; ΔE = -18.6 ± 0.8 kcal/mol  (addition)

* * *

From CN(O)C1(OF)CO1
- CN(O)C(=O)OCF: barrier 18.0 ± 2.1 kcal/mol; ΔE = -116.8 ± 0.6 kcal/mol
- C=O.CN(O)C(=O)F: barrier 18.1 ± 0.7 kcal/mol; ΔE = -97.9 ± 0.6 kcal/mol  (loss of formaldehyde)

* * *

From C/C=C(\C)C(C)(CC)SC
- C=C.CC/C(C)=C(/C)SC: barrier 59.6 ± 0.7 kcal/mol; ΔE = 26.4 ± 0.7 kcal/mol  (loss of ethylene)
- C=C.CC/C(C)=C(\C)SC: barrier 60.4 ± 0.7 kcal/mol; ΔE = 26.6 ± 0.7 kcal/mol  (loss of ethylene)
- CC[C@@]1(C)SC[C@@H](C)[C@@H]1C: barrier 91.4 ± 0.7 kcal/mol; ΔE = -19.6 ± 0.7 kcal/mol

* * *

From CCCCC(O)C(C)=O
- CCCC[C@@H]1O[C@@]1(C)O: barrier 57.2 ± 0.4 kcal/mol; ΔE = 19.6 ± 0.4 kcal/mol
- C.CCCCC=O.[C-]#[O+]: barrier 72.5 ± 0.4 kcal/mol; ΔE = 19.1 ± 0.4 kcal/mol
- CCC/C=C/C(C)=O.O: barrier 74.6 ± 0.4 kcal/mol; ΔE = 12.7 ± 0.4 kcal/mol  (loss of water)
- C[C@@H]1CC[C@H](O)[C@]1(C)O: barrier 80.2 ± 0.4 kcal/mol; ΔE = -3.3 ± 0.4 kcal/mol
- CC(=O)C=O.CCCC: barrier 100.4 ± 0.4 kcal/mol; ΔE = 20.6 ± 0.4 kcal/mol
- CC=O.CCCCC=O: barrier 100.5 ± 0.4 kcal/mol; ΔE = 21.6 ± 0.4 kcal/mol  (loss of acetaldehyde)

* * *

From CC(=O)[C@@H]1C[C@H]1P
- CC(=O)CCC=P: barrier 66.4 ± 2.1 kcal/mol; ΔE = -3.2 ± 0.5 kcal/mol
- CC(=O)C(C)C=P: barrier 73.7 ± 2.1 kcal/mol; ΔE = -3.3 ± 0.5 kcal/mol

* * *

From CN(S)/C(Br)=C/Cl
- C/[N+]([S-])=C(\Br)CCl: barrier 26.8 ± 0.5 kcal/mol; ΔE = -1.2 ± 0.5 kcal/mol  ([1,4] hydrogen shift)
- C/[N+]([S-])=C(/Br)CCl: barrier 54.0 ± 0.5 kcal/mol; ΔE = 0.9 ± 0.5 kcal/mol  ([1,4] hydrogen shift)
- C=[N+](S)[C-](Br)CCl: barrier 54.5 ± 0.5 kcal/mol; ΔE = 30.0 ± 0.5 kcal/mol  ([1,4] hydrogen shift)

* * *

From C[Si](C)(C)C#CCO
- C[Si](C)(C)/C=C/C=O: barrier 71.8 ± 0.6 kcal/mol; ΔE = -16.9 ± 0.6 kcal/mol
- C[Si](C)(C)/C=C1\CO1: barrier 75.9 ± 0.6 kcal/mol; ΔE = 10.4 ± 0.6 kcal/mol
- C[Si](C)(C)C1=C(O)C1: barrier 86.4 ± 2.1 kcal/mol; ΔE = 17.8 ± 0.6 kcal/mol
- C.C[Si](C)=C=C=CO: barrier 87.6 ± 0.6 kcal/mol; ΔE = 54.5 ± 0.6 kcal/mol  (loss of methane)
- C#C[Si](C)(C)C.C=O: barrier 90.2 ± 0.6 kcal/mol; ΔE = 20.3 ± 0.6 kcal/mol  (loss of formaldehyde)
- C#CCO.C=[Si](C)C: barrier 93.5 ± 0.6 kcal/mol; ΔE = 64.7 ± 0.6 kcal/mol
- C[Si](C)(C)C#CC=O.[H][H]: barrier 97.0 ± 0.6 kcal/mol; ΔE = 26.0 ± 0.6 kcal/mol  (loss of hydrogen)
- C[Si](C)(C)C1=COC1: barrier 106.5 ± 0.6 kcal/mol; ΔE = 7.2 ± 0.6 kcal/mol

* * *

From C[C@@H](N)[C@@H](F)B[C@H]1N=CC(F)=N1
- CC=N.FCBC1N=CC(F)=N1: barrier 51.4 ± 0.8 kcal/mol; ΔE = 20.6 ± 0.8 kcal/mol

* * *

From CC(C)C(=C=S)C(N)Br
- CC(C)/C([C]SBr)=C/N: barrier 18.5 ± 0.6 kcal/mol; ΔE = 0.0 ± 0.6 kcal/mol  ([1,4] shift of a group)
- CC(C)[C@@]1(Br)C(=S)[C@H]1N: barrier 43.6 ± 0.6 kcal/mol; ΔE = 20.2 ± 0.7 kcal/mol
- CC(C)C#CS.N=CBr: barrier 46.7 ± 0.7 kcal/mol; ΔE = 36.4 ± 0.6 kcal/mol
- C=CC.NC(Br)C#CS: barrier 58.2 ± 0.6 kcal/mol; ΔE = 43.5 ± 0.6 kcal/mol  (loss of propene)

* * *

From C/N=N/[C@@](O)(CN)[C@H](C)S
- C/[NH+]=N/[C@@](O)(CN)[C@H](C)[S-]: barrier 22.9 ± 0.8 kcal/mol; ΔE = 22.4 ± 0.8 kcal/mol  ([1,5] hydrogen shift)
- C=NN[C@@](O)(CN)[C@H](C)S: barrier 71.0 ± 0.7 kcal/mol; ΔE = 1.8 ± 0.7 kcal/mol  ([1,3] hydrogen shift)
- C/N=N/C(=C/N)C(C)S.O: barrier 77.0 ± 0.7 kcal/mol; ΔE = 8.8 ± 0.7 kcal/mol  (loss of water)
- C/N=N/C(=O)C(C)S.CN: barrier 96.1 ± 0.7 kcal/mol; ΔE = 19.4 ± 0.7 kcal/mol  (loss of methylamine)